Computed barriers and reaction energies (gas phase, electronic energies; reactants and products apart; ±0.6 kcal/mol)

reactant: N#CCC[C:1](=O)[Cl:2].O[NH2:3]
product: N#CCC[C:1](=O)[NH:3]O.[ClH:2]
bonds: broken C1–Cl2, N3–H4; formed C1–N3, Cl2–H4
barrier: 9 kcal/mol
reaction energy: -11 kcal/mol

reactant: N#CCC[C:1](Cl)=[O:2].N[OH:3]
product: N#CCC[C:1](Cl)([OH:2])[O:3]N
bonds: broken O3–H4; formed C1–O3, O2–H4
barrier: 40 kcal/mol
reaction energy: -12 kcal/mol

reactant: N[OH:3].O=C(Cl)CC[C:1]#[N:2]
product: N[O:3][C:1](CCC(=O)Cl)=[NH:2]
bonds: broken O3–H4; formed C1–O3, N2–H4
barrier: 50 kcal/mol
reaction energy: -14 kcal/mol

reactant: NO.O=C(Cl)C[CH2:1]C#[N:2]
product: NO.O=C(Cl)C[CH:1]=C=[NH:2]
bonds: broken C1–H3; formed N2–H3
barrier: 53 kcal/mol
reaction energy: 26 kcal/mol

reactant: N#CC[CH2:1][C:2](=O)Cl.O[NH2:3]
product: N#CC[CH3:1].O=[C:2](Cl)[NH:3]O
bonds: broken C1–C2, N3–H4; formed C1–H4, C2–N3
barrier: 76 kcal/mol
reaction energy: -5 kcal/mol

reactant: N[OH:3].O=[C:1](CCc1ccccc1)[Cl:2]
product: N[O:3][C:1](=O)CCc1ccccc1.[ClH:2]
bonds: broken C1–Cl2, O3–H4; formed C1–O3, Cl2–H4
barrier: 20 kcal/mol
reaction energy: -10 kcal/mol

reactant: C[C:1](=O)[Cl:2].O[NH2:3]
product: C[C:1](=O)[NH:3]O.[ClH:2]
bonds: broken C1–Cl2, N3–H4; formed C1–N3, Cl2–H4
barrier: 13 kcal/mol
reaction energy: -10 kcal/mol

reactant: C[C:1](Cl)=[O:2].O[NH2:3]
product: C[C:1](Cl)([OH:2])[NH:3]O
bonds: broken N3–H4; formed C1–N3, O2–H4
barrier: 29 kcal/mol
reaction energy: -10 kcal/mol

reactant: C[C:1](Cl)=[O:2].N[OH:3]
product: C[C:1](Cl)([OH:2])[O:3]N
bonds: broken O3–H4; formed C1–O3, O2–H4
barrier: 36 kcal/mol
reaction energy: -10 kcal/mol

reactant: NC(=O)C[C:1](=O)[Cl:2].O[NH2:3]
product: NC(=O)C[C:1](=O)[NH:3]O.[ClH:2]
bonds: broken C1–Cl2, N3–H4; formed C1–N3, Cl2–H4
barrier: 3 kcal/mol
reaction energy: -15 kcal/mol

reactant: NC(=O)C[C:1](Cl)=[O:2].O[NH2:3]
product: NC(=O)C[C:1](Cl)([OH:2])[NH:3]O
bonds: broken N3–H4; formed C1–N3, O2–H4
barrier: 30 kcal/mol
reaction energy: -13 kcal/mol

reactant: NC(=O)C[C:1](Cl)=[O:2].N[OH:3]
product: NC(=O)C[C:1](Cl)([OH:2])[O:3]N
bonds: broken O3–H4; formed C1–O3, O2–H4
barrier: 32 kcal/mol
reaction energy: -13 kcal/mol

reactant: N[C:1](CC(=O)Cl)=[O:2].N[OH:3]
product: N[C:1](CC(=O)Cl)([OH:2])[O:3]N
bonds: broken O3–H4; formed C1–O3, O2–H4
barrier: 32 kcal/mol
reaction energy: -3 kcal/mol

reactant: O=C(Cl)C[C:1](=O)[NH2:2].O[NH2:3]
product: O=C(Cl)C[C:1](=O)[NH:3]O.[NH3:2]
bonds: broken C1–N2, N3–H4; formed C1–N3, N2–H4
barrier: 38 kcal/mol
reaction energy: -2 kcal/mol